Addition: 6 computed examples (gas phase, electronic energies; relative to separate molecules; closed-shell steps only)

barrier, reaction energy in kJ/mol
N=CF.c1cc[nH]c1 → N=C(F)C1C=CCN1: 221 ± 2, -1 ± 2
C=C(C)C=N.P → C=C(C)CNP: 243 ± 2, -75 ± 2
C=CC(=C)OC.N=CCN → C=CC(C)(NCC=N)OC: 254 ± 3, -65 ± 3
N=CCC(=O)O.[SiH4] → N=CCC(O)O[SiH3]: 178 ± 2, -94 ± 2
C#[N+][O-].N=Cc1ccc(N)cc1 → N=CC1=CC(/C=N\[O-])C(=[NH2+])C=C1: 72 ± 4, 52 ± 4
CS(=O)C=N.O=CO → CS(=O)C(N)OC=O: 62 ± 2, -52 ± 2